Isomers by computed energy, kJ/mol (gas phase, no zero-point energy; best shapes found; from a machine-learned potential, ±3 kJ/mol)

CCOC1C=COC1(C)C  0
CCOC(CC=O)=C(C)C  19
C=C(C)C(/C=C\O)OCC  66
C#CC(OCC)C(C)(C)O  108

---

ONC1(Br)N=NNCO1  0
N=COC(/N=N/Br)NO  12
C=NN(Br)NC(=O)NO  41
O/N=C1/NN(Br)NCO1  50
ONC1=NN(Br)NCO1  65